Calculated reactions, lowest barriers found (electronic energies, gas phase; products apart; ±0.6 kcal/mol)

Reactions of C=NC1C=CCC1
1. C#N.C1=CCCC1; reaction energy 2.5 kcal/mol; barrier 46.2 kcal/mol
2. C=[NH+][C-]1C=CCC1; reaction energy 21.4 kcal/mol; barrier 68.3 kcal/mol

Reactions of NNC(C=S)CO
1. N=N.OC/C=C/S; reaction energy 18.1 kcal/mol; barrier 37.1 kcal/mol
2. NN[C@@H]1CO[C@H]1S; reaction energy 9.0 kcal/mol; barrier 44.1 kcal/mol
3. N.N=C(C=S)CO; reaction energy -16.0 kcal/mol; barrier 48.6 kcal/mol
4. NN/C(=C/S)CO; reaction energy -5.1 kcal/mol; barrier 60.1 kcal/mol
5. NNC1COSC1; reaction energy 0.8 kcal/mol; barrier 74.6 kcal/mol

Reactions of CC(N)(C=O)C(=S)C=O
1. CC1(N)[C-]2C3OC1O[S+]23; reaction energy 44.8 kcal/mol; barrier 46.3 kcal/mol
2. C[C@@]1(N)S[C@@H]1C=O.[C-]#[O+]; reaction energy -4.1 kcal/mol; barrier 50.9 kcal/mol
3. C[C@@]1(C=O)N[C@H](O)C1=S; reaction energy 11.7 kcal/mol; barrier 52.9 kcal/mol
4. C[C@@]1(N)C(=C=O)S[C@@H]1O; reaction energy 6.9 kcal/mol; barrier 56.0 kcal/mol
5. CC(N)([C]S)C=O.[C-]#[O+]; reaction energy 44.2 kcal/mol; barrier 63.3 kcal/mol
6. CC1(N)COSC1=C=O; reaction energy 14.7 kcal/mol; barrier 64.6 kcal/mol